Lowest calculated barriers found (electronic energies, gas phase; relative to separate molecules; products apart, ions in contact; closed-shell steps only; machine-learned potential)

CO[C@@]1(C)COC[C@@H](C)O1
- COC(C)COCC(C)=O: barrier 78.6 ± 0.5 kcal/mol   energy change 7.2 ± 0.4 kcal/mol
- COC(C)(C=O)OC(C)C: barrier 92.8 ± 2.1 kcal/mol   energy change 2.9 ± 0.4 kcal/mol

C/C(Cl)=C(\N)O.C=CC/C=C\O
- C=CCC[C@@H](O)[C@](C)(Cl)C(=N)O: barrier 33.5 ± 0.8 kcal/mol   energy change -30.1 ± 0.8 kcal/mol  (addition)
- CC(Cl)(CCC/C=C\O)C(=N)O: barrier 34.6 ± 0.8 kcal/mol   energy change -34.4 ± 0.8 kcal/mol  (addition)
- C=CC[C@@H](CO)[C@](C)(Cl)C(=N)O: barrier 39.3 ± 0.8 kcal/mol   energy change -26.5 ± 0.8 kcal/mol  (addition)
- C=CC[C@@H](CO)[C@@](C)(Cl)C(=N)O: barrier 41.3 ± 0.8 kcal/mol   energy change -28.8 ± 0.8 kcal/mol  (addition)

CC1(O)CCSC1=N
- CC1=CCSC1=N.O: barrier 71.4 ± 0.6 kcal/mol   energy change 9.9 ± 0.6 kcal/mol  (loss of water)
- CC(O)(C#N)CCS: barrier 72.1 ± 0.6 kcal/mol   energy change 12.3 ± 0.6 kcal/mol
- C=C1CCSC1=N.O: barrier 72.6 ± 0.6 kcal/mol   energy change 17.6 ± 0.6 kcal/mol  (loss of water)
- CC1(O)CCNC1=S: barrier 86.6 ± 2.1 kcal/mol   energy change -4.8 ± 0.6 kcal/mol  ([1,3] shift of a group)
- CCSC(=N)C(C)=O: barrier 94.2 ± 0.6 kcal/mol   energy change 10.5 ± 0.6 kcal/mol
- C.N=C1SCCC1=O: barrier 95.4 ± 0.6 kcal/mol   energy change 17.8 ± 0.6 kcal/mol  (loss of methane)

CC([SiH3])C1CCCC1
- C=CC1CCCC1.[SiH4]: barrier 81.8 ± 0.6 kcal/mol   energy change 29.0 ± 0.6 kcal/mol
- CCCC/C=C(\C)[SiH3]: barrier 100.6 ± 0.6 kcal/mol   energy change 12.5 ± 0.6 kcal/mol

C=CCSC(=S)CBr
- CC1CS/C(=C/Br)S1: barrier 42.8 ± 0.6 kcal/mol   energy change -14.8 ± 0.6 kcal/mol
- BrC=C1SCCCS1: barrier 44.1 ± 0.6 kcal/mol   energy change -10.4 ± 0.6 kcal/mol
- C=C=C.S=C(S)CBr: barrier 58.0 ± 0.6 kcal/mol   energy change 36.9 ± 0.6 kcal/mol
- C=CCS/C(S)=C/Br: barrier 62.5 ± 0.6 kcal/mol   energy change 7.9 ± 0.6 kcal/mol  ([1,3] hydrogen shift)
- Br[C@@H]1[C@H]2CS[C@@H]1SC2: barrier 67.4 ± 0.6 kcal/mol   energy change -24.8 ± 0.6 kcal/mol

CN(N)N(C)C(=N)C(=O)S
- C/N=C(\N)C(=O)S.CN=N: barrier 31.0 ± 0.7 kcal/mol   energy change -11.6 ± 0.7 kcal/mol
- CN1NC(O)(S)C(=N)N1C: barrier 42.0 ± 0.7 kcal/mol   energy change -1.8 ± 0.7 kcal/mol
- CN(N)N(C)C#N.S.[C-]#[O+]: barrier 55.2 ± 0.7 kcal/mol   energy change 26.8 ± 0.7 kcal/mol
- CN(N)N(C)C1=NC1(O)S: barrier 64.4 ± 0.7 kcal/mol   energy change 33.9 ± 0.7 kcal/mol
- C[N-][N+](C)=N.N=CC(=O)S: barrier 72.5 ± 0.7 kcal/mol   energy change 21.5 ± 0.7 kcal/mol

NOC1NCCCO1
- C1=NCCCO1.[NH3+][O-]: barrier 33.0 ± 0.6 kcal/mol   energy change 35.4 ± 0.6 kcal/mol
- NO/C=N/CCCO: barrier 54.9 ± 0.6 kcal/mol   energy change 6.1 ± 0.6 kcal/mol
- NO/C=N\CCCO: barrier 57.9 ± 0.6 kcal/mol   energy change 6.1 ± 0.6 kcal/mol
- O=CNCCC[NH2+][O-]: barrier 76.6 ± 0.6 kcal/mol   energy change 2.5 ± 0.6 kcal/mol
- C=CCN.NOC=O: barrier 76.6 ± 0.6 kcal/mol   energy change 13.5 ± 0.6 kcal/mol
- N=COCCCON: barrier 93.6 ± 0.6 kcal/mol   energy change 8.3 ± 0.6 kcal/mol

CNOC(O)=S.CSc1cocn1
- CNOC(=O)SC1NC(SC)=CO1: barrier 7.0 ± 0.9 kcal/mol   energy change -2.5 ± 0.9 kcal/mol  (addition)
- CNO[C@@]1(O)S[C@@H]2O[C@H]1N=C2SC: barrier 30.3 ± 0.9 kcal/mol   energy change -1.5 ± 0.9 kcal/mol  ([4+2] cycloaddition)

C/C=N/C#CC(C)P
- CCN=C=C1PC1C: barrier 50.3 ± 0.6 kcal/mol   energy change -4.1 ± 0.6 kcal/mol
- C/C=N/C=C1/PC1C: barrier 55.4 ± 2.1 kcal/mol   energy change -12.3 ± 0.6 kcal/mol
- C=CNC#CC(C)P: barrier 69.6 ± 0.6 kcal/mol   energy change 5.8 ± 0.6 kcal/mol  ([1,3] hydrogen shift)
- CCN=C=C1CC1P: barrier 81.6 ± 0.6 kcal/mol   energy change 10.5 ± 0.6 kcal/mol

CC(=N)[C@H]1C[C@@H](O)[C@@H](O)C1
- C[C@@]1(N)O[C@H]2C[C@@H]1C[C@H]2O: barrier 57.4 ± 0.7 kcal/mol   energy change -0.9 ± 0.7 kcal/mol
- C/C(N)=C1/C[C@@H](O)[C@@H](O)C1: barrier 74.3 ± 0.7 kcal/mol   energy change 6.0 ± 0.7 kcal/mol  ([1,3] hydrogen shift)
- CC(=N)[C@@H]1C=C[C@H](O)C1.O: barrier 77.4 ± 0.7 kcal/mol   energy change 19.4 ± 0.7 kcal/mol  (loss of water)
- CC(=N)[C@@H](C)C[C@H](O)C=O: barrier 89.0 ± 0.7 kcal/mol   energy change 10.5 ± 0.7 kcal/mol
- CC(=N)C(CC=O)CCO: barrier 96.5 ± 0.7 kcal/mol   energy change 13.9 ± 0.7 kcal/mol

CC(=O)OC(=[NH2+])CC(F)F
- CC(=[NH2+])CC(F)F.O=C=O: barrier 88.3 ± 0.7 kcal/mol   energy change -16.5 ± 0.7 kcal/mol  (loss of carbon dioxide)
- C/C(O[C]N)=[O+]/CC(F)F: barrier 94.6 ± 0.7 kcal/mol   energy change 65.4 ± 0.7 kcal/mol  ([1,4] shift of a group)
- CC(=O)OC(=[NH2+])C(C)(F)F: barrier 109.2 ± 0.7 kcal/mol   energy change 4.8 ± 0.7 kcal/mol

C1CC1=C1NO1.S=C1C=CPC1
- O=C1NSC2(C=CPC2)C12CC2: barrier 1.2 ± 0.8 kcal/mol   energy change -109.6 ± 0.9 kcal/mol
- [S-]C1=CC(C2(C3=[NH+]O3)CC2)PC1: barrier 19.9 ± 0.8 kcal/mol   energy change 9.4 ± 2.3 kcal/mol  (addition)